Computed reactions, easiest found (electronic energies, gas phase; products apart; closed-shell steps only)

reaction, barrier, reaction energy (kJ/mol)
Cc1ccc(C=N)cc1>>C=C1C=CC(C=N)C=C1,419 ± 3,135 ± 3
Cc1ccc(C=N)cc1>>C#N.Cc1ccccc1,443 ± 3,54 ± 3
CC(C)C=N>>CC(C)=CN,302 ± 1,3 ± 1
CC(C)C=N>>C=CC.C=N,357 ± 8,125 ± 1
CC(C)C=N>>C[C@@H]1C[C@H]1N,384 ± 2,51 ± 1
CC(C)C=N>>CC(C)C#N.[H][H],410 ± 1,60 ± 1
CC(C)C=N>>C#N.CCC,422 ± 1,40 ± 2
COc1ccc(C=N)cc1>>N=C[C@H]1C=C[C@@]2(C=C1)CO2,394 ± 3,167 ± 3
COc1ccc(C=N)cc1>>C#N.COc1ccccc1,440 ± 3,56 ± 3
COc1ccc(C=N)cc1>>C=O.N=Cc1ccccc1,448 ± 3,57 ± 3
N=CF>>C#N.F,232 ± 1,19 ± 1
N=CF>>F.[C-]#[NH+],240 ± 1,83 ± 1
N=CF>>N#CF.[H][H],439 ± 1,185 ± 1
N=CF>>C=NF,489 ± 1,193 ± 1